Isomers, calculated energies in kJ/mol (gas phase, no zero-point energy; best shapes found; machine-learned potential, ±3 kJ/mol)

C/C=C\C1CC(=O)OC1=[NH2+]  0
C=C/C=C/C(=[NH2+])OC(C)=O  20
C=C/C=C/C(=O)[NH2+]C(C)=O  118
C=C/C=C/C(=[NH2+])OC(=C)O  125
C=CC1C=C(N)OC(C)=[O+]1  128
C/C=[O+]/CC=C=CC(N)=O  189
C=CC=C=C(N)OC(C)=[OH+]  218

C[C@]1(Br)C[C@H]1N=C=S  0
C[C@]1(Br)C[C@H]1C#[N+][S-]  103
C[C@]1(Br)CSC2=N[C@H]21  136
C[C@]1(Br)C[C@H]1C1=NS1  141

CSP(O)CC1=NCC1C  0
[C-]#[N+]CC(C)P(O)CSC  50
C=N/C(=C/C)P(O)CSC  53
C=N/C(=C\C)P(O)CSC  54
CSCP(O)C1=NCC1C  63

CC1(C)CCCC(Cl)O1  0
CC(=O)CCCCCCl  12
CC1(CCl)CCCCO1  20
C=CCCC(C)(O)CCl  67
C/C(=C/Cl)CCCCO  81
C/C(=C/CCCO)CCl  82
C/C(=C\CCCO)CCl  85
C=C(CCl)CCCCO  91